O/C=C/Cc1ccccc1 with 5 partners: lowest computed barriers found (electronic energies, gas phase; relative to separate molecules; from a machine-learned potential, ±0.8 kcal/mol)

| partner | products | barrier (kcal/mol) | reaction energy (kcal/mol) |
|---|---|---|---|
| phosphaethene | CPC(C=O)Cc1ccccc1 | 10 | -40 |
| water | OC(O)CCc1ccccc1 | 52 | -19 |
| ozone | O[C@H]1OOO[C@@H]1Cc1ccccc1 | 0 | -61 |
| hydrogen chloride | OC(Cl)CCc1ccccc1 | 25 | -20 |
| dimethylborane | CB(C)C(CO)Cc1ccccc1 | 4 | -29 |